Calculated reactions, lowest barriers found (gas phase, electronic energies; products apart; closed-shell steps only; machine-learned potential, ±3 kJ/mol)

reaction, barrier, reaction energy (kJ/mol)
CC[C@H](C)N(O)[C@@H](C)F -> CCC(C)/N=C(\C)F.O | 277 | -122